Easiest reactions found, calculated (gas phase, electronic energies; reactants and products apart; closed-shell steps only; from a machine-learned potential)

Reactions of CN1NC1(C)SN

| product | barrier (kJ/mol) | reaction energy (kJ/mol) | kind |
|---|---|---|---|
| C/C(SN)=[N+](/C)[NH-] | 172 ± 2 | 19 ± 2 | ring opening |

Reactions of O=C(CO)CF.OC1(Br)N=N1

| product | barrier (kJ/mol) | reaction energy (kJ/mol) | kind |
|---|---|---|---|
| OCC(O)(CF)OC1(Br)N=N1 | 161 ± 3 | -29 ± 3 | addition |
| OC/C(=C\F)ON1NC1(O)Br | 200 ± 3 | 131 ± 3 | addition |
| FCOC1(Br)N=N1.O[C]CO | 444 ± 3 | 250 ± 3 |  |

Reactions of C#CPC.CC(=O)[SiH2]N

| product | barrier (kJ/mol) | reaction energy (kJ/mol) | kind |
|---|---|---|---|
| CP=C=CC(C)(O)[SiH2]N | 89 ± 3 | -84 ± 3 | addition |
| C[PH]#CC[SiH](N)C(C)=O | 165 ± 3 | 27 ± 3 | addition |
| CP/C=C/[SiH](N)C(C)=O | 165 ± 3 | -175 ± 3 | addition |

Reactions of C=CC(=C)CC(Cl)CCN

| product | barrier (kJ/mol) | reaction energy (kJ/mol) | kind |
|---|---|---|---|
| C=C[C@H]1CNCC[C@H](Cl)C1 | 232 ± 3 | -20 ± 3 |  |
| C=C[C@]1(C)C[C@@H](Cl)C[C@H]1N | 241 ± 9 | -55 ± 3 |  |
| C=CC(=C)CC(Cl)C=C.N | 280 ± 3 | 66 ± 3 | loss of ammonia |
| C=C1C[C@H](Cl)[C@H](CN)[C@H]1C | 299 ± 9 | -68 ± 3 |  |

Reactions of C[C@H]1[C@H]([C@H](C)Cl)CN1C

| product | barrier (kJ/mol) | reaction energy (kJ/mol) | kind |
|---|---|---|---|
| C=C[C@@H]1CN(C)[C@H]1C.Cl | 241 ± 3 | 92 ± 3 | loss of hydrogen chloride |
| C/C=C/C(C)Cl.C=NC | 271 ± 9 | 73 ± 3 | retro-[2+2] cycloaddition |

Reactions of CN1NC(CC(=O)F)SS1

| product | barrier (kJ/mol) | reaction energy (kJ/mol) | kind |
|---|---|---|---|
| CN(/N=C/CC(=O)F)SS | 168 ± 9 | 12 ± 3 |  |
| CN1SSC2CC(=O)N21.F | 176 ± 3 | 66 ± 3 | loss of hydrogen fluoride |
| CN(N/C=C/C(=O)F)SS | 204 ± 3 | 19 ± 3 |  |
| CN1NC(F)CC(=O)SS1 | 219 ± 3 | 24 ± 3 |  |
| CN1NC(C=C=O)SS1.F | 279 ± 3 | 148 ± 3 | loss of hydrogen fluoride |
| CC(=O)F.CN1N=CSS1 | 301 ± 3 | 59 ± 3 |  |